Loss of methylamine: 6 computed examples (gas phase, no zero-point energy; products apart; closed-shell steps only; machine-learned potential, ±0.6 kcal/mol)

(reaction energy; kcal/mol)
CNC1(OC)NCOC=C1N>>CN.COC1=NCOC=C1N  +8
CNC(C)(N)C(C)=O>>CC(=N)C(C)=O.CN  +15
CNC(C)C/C=C\F>>C=CC/C=C\F.CN  +21
CN(CO)C(C)(C)CN>>C=C(C)N(C)CO.CN  +22
NCC(O)CCC[SiH3]>>CN.O=CCCC[SiH3]  +15
CC#C[C@H](C)[C@@H](O)CN>>CC#CC(C)C=O.CN  +17